Computed reactions, easiest found (gas phase, electronic energies; products apart; closed-shell steps only)

Reactions of COC(=N)CS(C)(=O)=O

| product | barrier (kJ/mol) | reaction energy (kJ/mol) |
|---|---|---|
| COC(=N)C=S(C)(=O)O | 249 ± 3 | 170 ± 3 |
| C=S(=O)(O)CC(=N)OC | 273 ± 3 | 198 ± 3 |
| COC1=NS(C)(=O)(O)C1 | 281 ± 3 | 254 ± 3 |
| C=S(C)(=O)O.COC#N | 293 ± 3 | 305 ± 3 |
| CO.CS(=O)(=O)C=C=N | 301 ± 3 | 162 ± 3 |

Reactions of C=C(C)COC(C)=N

| product | barrier (kJ/mol) | reaction energy (kJ/mol) |
|---|---|---|
| C=C(C)CNC(C)=O | 169 ± 2 | -69 ± 2 |
| C=C(C)CO.CC#N | 268 ± 2 | 46 ± 2 |
| CC1=NC(C)(C)CO1 | 302 ± 2 | -75 ± 2 |
| C=C(C)CO.C=C=N | 340 ± 2 | 163 ± 2 |

Reactions of CS(=O)(=O)COC(=N)Cc1ccc(N)cc1

| product | barrier (kJ/mol) | reaction energy (kJ/mol) |
|---|---|---|
| CS(=O)(O)=COC(=N)Cc1ccc(N)cc1 | 289 ± 5 | 224 ± 5 |
| CS(=O)(=O)COC(=N)CC1=CCC(=N)C=C1 | 372 ± 5 | 118 ± 5 |

Reactions of COC(=N)COc1ccccc1

| product | barrier (kJ/mol) | reaction energy (kJ/mol) |
|---|---|---|
| COC1=NC2(C=CC=CC2)OC1 | 358 ± 4 | 75 ± 4 |